Computed reactions, easiest found (electronic energies, gas phase; reactants and products apart; closed-shell steps only)

reaction, barrier, reaction energy (kJ/mol)
C=C(C)CC#[N+]C(C)(C)C -> C=C(C)[CH+]/C=N\C(C)(C)C | 257 ± 3 | 205 ± 3
C=C(C)CC#[N+]C(C)(C)C -> C[C+]1C[C]N(C(C)(C)C)C1 | 281 ± 3 | 228 ± 3
C=C(C)CC#[N+]C(C)(C)C -> C=C(C)CC=[N+]=C(C)CC | 314 ± 3 | 13 ± 3
C=C(C)CC#[N+]C(C)(C)C -> C=C(C)C/C=N/C[C+](C)C | 317 ± 3 | 174 ± 3
C=C(C)CC#[N+]C(C)(C)C -> C=C(C)CC1=[N+](C)C1(C)C | 410 ± 9 | 112 ± 3
CC(N)(Br)N1CCC=CC1=S -> CC(=N)Br.SC1=NCCC=C1 | 137 ± 3 | 94 ± 3
CC(N)(Br)N1CCC=CC1=S -> C=C(N)Br.S=C1C=CCCN1 | 246 ± 3 | 85 ± 3
CC(N)(Br)N1CCC=CC1=S -> CC(N)(Br)[NH+]1CC=CC=C1[S-] | 258 ± 3 | 124 ± 3
C=C=C(P)C=C.FC(=S)/N=C\Cl -> C=C=C(P)[C@@H]1CSC(F)=N[C@H]1Cl | 57 ± 4 | -168 ± 4
C=C=C(P)C=C.FC(=S)/N=C\Cl -> C=C[C@@]1(P)C(=C)SC(F)=N[C@@H]1Cl | 66 ± 4 | -200 ± 4
C=C=C(P)C=C.FC(=S)/N=C\Cl -> C=C=C(C=C)PS/C(F)=N\CCl | 99 ± 4 | -127 ± 4
C=C=C(P)C=C.FC(=S)/N=C\Cl -> C=C=C(P)C(=C)C(Cl)/N=C(/F)S | 129 ± 4 | -90 ± 4
C[C@@]1(F)OCO[C@]1(F)Cl -> C=C1OCOC1(F)Cl.F | 252 ± 3 | 94 ± 3
C[C@@]1(F)OCO[C@]1(F)Cl -> CC(F)(OCF)C(=O)Cl | 258 ± 3 | 4 ± 3
C[C@@]1(F)OCO[C@]1(F)Cl -> CC(=O)C(F)(Cl)OCF | 325 ± 3 | 34 ± 3
C[C@@]1(F)OCO[C@]1(F)Cl -> C=C(F)C(F)(Cl)OCO | 337 ± 3 | 87 ± 3
C[C@@]1(F)OCO[C@]1(F)Cl -> FC[C@@H]1OCO[C@]1(F)Cl | 419 ± 3 | 52 ± 3